Isomers, calculated energies in kcal/mol (gas phase, electronic energies; best shapes found; ±0.7 kcal/mol)

isomer,energy
CCOC(C)/C(CC)=N\C,0.0
C=C(C(C)OCC)N(C)C,8.0
CCO[C@@H]1CC[C@@H]1N(C)C,18.7